Isomers by computed energy, eV (gas phase, electronic energies; best shapes found; machine-learned potential, ±0.02 eV)

NC(=O)CO  0.00
N=C(O)CO  0.55
NC(O)C=O  0.76
N/C(O)=C\O  1.13
NC1(O)CO1  1.43
[NH3+]/C([O-])=C/O  2.12

N#CCC(=O)C=C=N  0.00
N#CCc1ccno1  0.24
N#C/C=C1\C=CNO1  1.15
C1=NC1c1ccno1  2.03

C[C@]1(N)OC(=O)[C@@H]1S  0.00
C[C@](N)(O)[C@H]1SC1=O  0.59
CC(N)(O)C(S)=C=O  0.72

C/N=C(\C)C(C)P(C)C  0.00
C/N=C(/C)C(C)P(C)C  0.04
C=C(NC)C(C)P(C)C  0.12
C=C([NH2+]C)[C-](C)P(C)C  2.05